Computed reactions, easiest found (gas phase, electronic energies; reactants and products apart; closed-shell steps only; machine-learned potential)

{"reactant": "CC(=C=S)CF.NC(=O)ONO", "reactions_ev": [{"product": "C/C(=C\\F)C(=S)C(N)(O)ONO", "barrier": 2.53, "reaction_energy": 0.03, "error": 0.04, "type": "addition"}]}

{"reactant": "CC/C=C(\\C)[SiH2][SiH2]C", "reactions_ev": [{"product": "CCC[C@@]1(C)[SiH2][Si@@H]1C", "barrier": 2.3, "reaction_energy": 0.5, "error": 0.03}, {"product": "CC[C@@H]1[C@@H](C)[SiH2][Si@H]1C", "barrier": 2.82, "reaction_energy": -0.23, "error": 0.03}, {"product": "C.C=CC(=C)[SiH2][SiH2]C", "barrier": 3.42, "reaction_energy": 0.8, "error": 0.09, "type": "loss of methane"}, {"product": "CC/C=C(\\C)[SiH](C)[SiH3]", "barrier": 3.8, "reaction_energy": -0.03, "error": 0.02}]}

{"reactant": "CC(O)(F)[SiH3].F[C@@H]1O[C@H]1CCl", "reactions_ev": [{"product": "C[C@@](O)(F)[SiH2]O[C@@H](F)CCCl", "barrier": 2.29, "reaction_energy": -3.08, "error": 0.03}]}

{"reactant": "CCN1C=CC=C(SC)C1", "reactions_ev": [{"product": "CCC1(SC)C=CC=NC1", "barrier": 2.34, "reaction_energy": -0.13, "error": 0.03, "type": "[1,5] shift of a group"}, {"product": "CCN1C=C(SC)C=CC1", "barrier": 2.37, "reaction_energy": 0.03, "error": 0.03, "type": "[1,5] hydrogen shift"}, {"product": "C=C.CSC1=CCC=NC1", "barrier": 2.64, "reaction_energy": 0.99, "error": 0.03, "type": "loss of ethylene"}, {"product": "CSC12C=CCN(CC1)C2", "barrier": 3.07, "reaction_energy": -0.11, "error": 0.09}]}

{"reactant": "C=C(CC)O/C(C)=C\\C", "reactions_ev": [{"product": "C=C=CC.CCC(C)=O", "barrier": 2.68, "reaction_energy": 0.83, "error": 0.02}, {"product": "C=CC(C)=O.C=CCC", "barrier": 2.97, "reaction_energy": 0.43, "error": 0.02}, {"product": "C#CCC.C/C=C(/C)O", "barrier": 3.52, "reaction_energy": 1.32, "error": 0.02}, {"product": "C/C=C(/C)O.C=C=CC", "barrier": 3.69, "reaction_energy": 1.29, "error": 0.02}]}

{"reactant": "C=C(O)O.O=C1N=CCO1", "reactions_ev": [{"product": "O=C(O)CC1COC(=O)N1", "barrier": 0.2, "reaction_energy": -2.32, "error": 0.03, "type": "addition"}, {"product": "O=C(O)CC1(O)N=CCO1", "barrier": 0.43, "reaction_energy": -1.31, "error": 0.03, "type": "addition"}, {"product": "O=C(O)CN1CCOC1=O", "barrier": 1.49, "reaction_energy": -2.02, "error": 0.03, "type": "addition"}]}

{"reactant": "C[C@@]1(C=S)S[C@]1(N)Cl", "reactions_ev": [{"product": "CC(S)(C=S)C(=N)Cl", "barrier": 1.02, "reaction_energy": -0.09, "error": 0.02}, {"product": "CC1(C=S)SC1=N.Cl", "barrier": 1.16, "reaction_energy": 0.65, "error": 0.03, "type": "loss of hydrogen chloride"}, {"product": "C/C(SC=S)=C(\\N)Cl", "barrier": 1.24, "reaction_energy": -0.1, "error": 0.03}, {"product": "C/C(=C\\[S-])SC(=[NH2+])Cl", "barrier": 1.61, "reaction_energy": 0.82, "error": 0.02, "type": "ring opening"}]}

{"reactant": "C=C=CC(C)(O)[SiH2]O", "reactions_ev": [{"product": "C#CC.CC(=O)[SiH2]O", "barrier": 1.76, "reaction_energy": 0.59, "error": 0.03}, {"product": "C=C[C@@H]1[Si@H](O)[C@]1(C)O", "barrier": 1.91, "reaction_energy": 0.01, "error": 0.02}, {"product": "C=C[C@@H]1O[C@]1(C)[SiH2]O", "barrier": 2.6, "reaction_energy": -0.11, "error": 0.03}, {"product": "CC1=CC(C)(O)[SiH2]O1", "barrier": 2.63, "reaction_energy": -0.95, "error": 0.02}, {"product": "C=C=CC(=C)[SiH2]O.O", "barrier": 2.99, "reaction_energy": 0.34, "error": 0.03, "type": "loss of water"}]}

{"reactant": "CCOC(=O)C1CO1", "reactions_ev": [{"product": "C=C.O=C(O)C1CO1", "barrier": 2.3, "reaction_energy": 0.8, "error": 0.01, "type": "loss of ethylene"}, {"product": "CCOC(=O)C(C)=O", "barrier": 2.79, "reaction_energy": -1.08, "error": 0.09}, {"product": "CCO/C(O)=C1/CO1", "barrier": 3.32, "reaction_energy": 1.76, "error": 0.02, "type": "[1,3] hydrogen shift"}]}

{"reactant": "CCNSC(=S)C(C)(O)F", "reactions_ev": [{"product": "CCNSC(=S)C(C)=O.F", "barrier": 1.39, "reaction_energy": 0.39, "error": 0.03, "type": "loss of hydrogen fluoride"}]}

{"reactant": "O=C(Br)/C=C/S.OCC(F)CCl", "reactions_ev": [{"product": "O[C@@](Br)(/C=C/S)OC[C@H](F)CCl", "barrier": 1.79, "reaction_energy": -0.07, "error": 0.04, "type": "addition"}, {"product": "OC[C@@H](F)[C@@H](Cl)[C@H](S)/C=C(\\O)Br", "barrier": 2.54, "reaction_energy": -0.14, "error": 0.04, "type": "addition"}, {"product": "O/C(Br)=C\\[C@@H](S)[C@H](O)[C@@H](F)CCl", "barrier": 2.66, "reaction_energy": -0.24, "error": 0.04, "type": "addition"}]}

{"reactant": "N[C@@H]1ONC=C1[C@@H](F)C#CCl", "reactions_ev": [{"product": "N=C[C@@]1([C@@H](F)C#CCl)O[C@H]1N", "barrier": 1.91, "reaction_energy": -0.72, "error": 0.09, "type": "[1,3] shift of a group"}, {"product": "N/C=C(/C=[NH+]/[O-])C(F)C#CCl", "barrier": 2.36, "reaction_energy": 0.31, "error": 0.09, "type": "ring opening"}, {"product": "N/C=C(\\C=[NH+]/[O-])C(F)C#CCl", "barrier": 2.55, "reaction_energy": -0.12, "error": 0.09, "type": "ring opening"}]}